[R]CC(=O)F with phenol (addition): calculated barriers for 5 substituents R (gas phase, no zero-point energy; relative to separate molecules; lowest routes found; ±0.8 kcal/mol)

R = methyl: CCC(=O)F.Oc1ccccc1 → CCC(O)(F)Oc1ccccc1

barrier, reaction energy (kcal/mol)
R = methylthio, 39, -4
R = ethyl, 39, -3
R = bromo, 39, -7
R = methyl, 40, -4
R = mercapto, 38, -7